Loss of hydrogen bromide, calculated barrier and reaction energy (electronic energies, gas phase; products apart; closed-shell steps only; ±0.5 kcal/mol)

(barrier, reaction energy; kcal/mol)
- BrCC1CCCCO1 → Br.C=C1CCCCO1: 58, 19
- C#CC[C@H](OC)[C@H](O)Br → Br.C#CCC(C=O)OC: 35, 15
- O=C1OCC1(O)Br → Br.O=C1COC1=O: 43, 13
- N[C@H]1CC[C@@]1(Cl)Br → Br.NC1CC=C1Cl: 53, 25
- BrC1CCCCC1 → Br.C1=CCCCC1: 53, 23
- C=C=NC(C)Br → Br.C#C/N=C\C: 52, 30